Easiest reactions found, calculated (gas phase, electronic energies; reactants and products apart; closed-shell steps only; ±3 kJ/mol)

# C/C=C/[C@@H](C)[C@@H](CF)CBr

| product | reaction energy (kJ/mol) | barrier (kJ/mol) |
|---|---|---|
| C/C=C\CC.F/C=C\CBr | 109 | 267 |
| C/C=C\CC.FC/C=C/Br | 121 | 276 |
| CC[C@H]1[C@@H](C)[C@H](CBr)[C@@H]1F | -2 | 431 |
| C[C@@H]1C[C@@H](C)[C@H](CBr)[C@H]1F | -82 | 448 |
| C=C/C=C/C.FCCCBr | 85 | 467 |

# N#COC1=C=NNCO1

| product | reaction energy (kJ/mol) | barrier (kJ/mol) |
|---|---|---|
| C=N.N#COC(=O)C#N | -236 | 39 |

# C/C=C(/O)NO.C[C@@H]1C[Si@H]1F

| product | reaction energy (kJ/mol) | barrier (kJ/mol) |
|---|---|---|
| C/C=C(/O)N(O)[SiH](F)C(C)C | -241 | 96 |
| C[C@@H]1C[Si@]1(F)[C@@H](C)[C@@H](O)NO | -135 | 171 |